Partners for C=C/C=C/C1CCC1: lowest calculated barriers found (electronic energies, gas phase; relative to separate molecules; closed-shell steps only; from a machine-learned potential)

boron trifluoride: FB(F)C/C=C/C(F)C1CCC1, barrier 250 ± 4 kJ/mol, ΔE 82 ± 4 kJ/mol
silane: [SiH3]C/C=C\CC1CCC1, barrier 135 ± 3 kJ/mol, ΔE -108 ± 3 kJ/mol
methanol: C=CC(CC1CCC1)OC, barrier 231 ± 2 kJ/mol, ΔE -48 ± 2 kJ/mol
methanethiol: C/C=C\C(SC)C1CCC1, barrier 133 ± 3 kJ/mol, ΔE -81 ± 3 kJ/mol
water: C=CCC(O)C1CCC1, barrier 240 ± 2 kJ/mol, ΔE -35 ± 2 kJ/mol